Ring closure (ring of 4), calculated barrier and reaction energy (gas phase, electronic energies; ±0.6 kcal/mol)

(barrier, reaction energy; kcal/mol)
CC/C=C/C(F)=C=O → CCC1C=C(F)C1=O: 21.9, -10.2
C=NC(Cl)=C=NC(C)(N)F → CC(N)(F)/N=C1\CN=C1Cl: 28.3, -9.2
C/C=C(\CN)C(C)=S → CC1=C(CN)C(C)S1: 29.2, 1.2
C=C(/C(Cl)=C/C)C(C)(F)CO → C[C@@H]1CC([C@@](C)(F)CO)=C1Cl: 41.2, 3.8
C/C=C(\CN)C(C)=S → C/C([S-])=C1\C[NH2+]C1C: 49.3, 39.9
CNC(C#CSC)OCN → CSC1=[C-]C(OCN)[NH+]1C: 49.7, 46.6